Calculated reactions, lowest barriers found (gas phase, electronic energies; ±0.3 kcal/mol)

reaction, reaction energy, barrier (kcal/mol)
COC1CC=C(C)O1>>CO[C@@H]1C[C@@H]1C(C)=O  14.3  52.5
COC1CC=C(C)O1>>COC/C=C\C(C)=O  8.2  65.5
COC1CC=C(C)O1>>CO/C=C/CC(C)=O  5.2  67.0
COC1CC=C(C)O1>>CO/C=C\CC(C)=O  5.8  73.7
COC1CC=C(C)O1>>CO/C(C)=C\CC=O  10.2  77.9